Easiest reactions found, calculated (gas phase, electronic energies; reactants and products apart; ±0.7 kcal/mol)

**C/C=N\CBr.CN=C=C1CC1**

| product | barrier (kcal/mol) | reaction energy (kcal/mol) | kind |
|---|---|---|---|
| C=NC(=C1CC1)C(C)NCBr | 34.1 | -32.5 | addition |

---

**C=CO[C@](O)(Cl)[C@@H](O)CS**

| product | barrier (kcal/mol) | reaction energy (kcal/mol) | kind |
|---|---|---|---|
| C=COC(=O)C(O)CS.Cl | 21.8 | -5.0 | loss of hydrogen chloride |
| CC=O.O=C(Cl)C(O)CS | 32.7 | -4.9 | loss of acetaldehyde |
| C=CO.O=C(Cl)C(O)CS | 48.5 | +4.4 |  |
| C[C@H]1O[C@@H](CS)[C@@](O)(Cl)O1 | 54.2 | -18.2 |  |
| CC=O.O/C(Cl)=C(/O)CS | 56.0 | +11.0 | loss of acetaldehyde |

---

**C=N/C(=C\C)CC1=CC1**

| product | barrier (kcal/mol) | reaction energy (kcal/mol) | kind |
|---|---|---|---|
| C=C/C(CC1=CC1)=N\C | 36.4 | -0.4 | [1,5] hydrogen shift |
| C/C=C1/CC2(C=C2)N1C | 70.4 | +6.5 |  |
| C1=C(CC2=NCCC2)C1 | 72.3 | -22.4 |  |